Calculated relative energies of isomers, kJ/mol (gas phase, no zero-point energy; best shapes found; machine-learned potential, ±2 kJ/mol)

| isomer | energy |
|---|---|
| CCOC(=S)CCBr | 0 |
| OCCC(=S)CCBr | 34 |
| SC1(CCBr)CCO1 | 74 |